[1,3] hydrogen shift, calculated reaction energy (gas phase, no zero-point energy; closed-shell steps only; machine-learned potential, ±0.03 eV)

reaction energy in eV
CC(=O)N(C)CCCl → C=C(O)N(C)CCCl: 1.09
COC(=O)CC(=O)N(C)C → COC(=O)/C=C(/O)N(C)C: 0.76
NN(CF)PC(=O)F → [NH3+]N(CF)/P=C(/[O-])F: 1.00
NC1=C=CCC(Cl)C1=O → NC1=C=CCC(Cl)=C1O: 0.32
CC(C)[C@@H](S)[C@@H](S)C(=S)Cl → CC(C)C(S)/C(S)=C(\S)Cl: 0.03
CN(Cc1ccco1)C(=O)CS(C)(=O)=O → C=S(=O)(O)CC(=O)N(C)Cc1ccco1: 1.92
CCC1CC(=N)N=C1O → CCC1CC(=N)NC1=O: -0.61
C=NCC(=O)C(=N)N1CS1 → C=N/C=C(/O)C(=N)N1CS1: 0.00
CCC([SiH3])C(=O)OC → CC/C([SiH3])=C(/O)OC: 1.07
CN(C[SiH3])C(=O)CS(C)=O → CN(C[SiH3])/C(O)=C/S(C)=O: 0.55